Easiest reactions found, calculated (electronic energies, gas phase; products apart)

# N=C=C[C@]12C[C@H]1CS2
→ C=CCC(=S)C=C=N: barrier 126 ± 9 kJ/mol, ΔE = -59 ± 2 kJ/mol
→ N#C/C=C1/CC1CS: barrier 151 ± 2 kJ/mol, ΔE = -66 ± 2 kJ/mol
→ N#C/C=C1\CCCS1: barrier 182 ± 9 kJ/mol, ΔE = -235 ± 2 kJ/mol
→ CC1CS/C1=C/C#N: barrier 195 ± 9 kJ/mol, ΔE = -171 ± 2 kJ/mol
→ N=C=CC1=CC1CS: barrier 209 ± 9 kJ/mol, ΔE = 88 ± 2 kJ/mol
→ N#C/C=C1/CCCS1: barrier 229 ± 2 kJ/mol, ΔE = -233 ± 2 kJ/mol
→ CC1CS/C1=C\C#N: barrier 257 ± 2 kJ/mol, ΔE = -168 ± 2 kJ/mol
→ N#CC[C@]12C[C@H]1CS2: barrier 273 ± 2 kJ/mol, ΔE = -104 ± 2 kJ/mol

* * *

# C=C(CS)C(=C)C(C)C(C)=S
→ C=C1S[C@](C)(CS)C(=C)[C@H]1C: barrier 172 ± 3 kJ/mol, ΔE = -69 ± 3 kJ/mol
→ CC(=S)C(C)C(C)=C1CSC1: barrier 172 ± 9 kJ/mol, ΔE = -17 ± 3 kJ/mol
→ C=C(CS)C(=C)/C(C)=C(/C)S: barrier 261 ± 3 kJ/mol, ΔE = -4 ± 3 kJ/mol  ([1,3] hydrogen shift)

* * *

# [BH3-][OH+]CSC
→ BOCSC.[H][H]: barrier 111 ± 2 kJ/mol, ΔE = -42 ± 1 kJ/mol  (loss of hydrogen)
→ CS.[BH3-][O+]=C: barrier 165 ± 2 kJ/mol, ΔE = 95 ± 2 kJ/mol  (loss of methanethiol)
→ BO.CSC: barrier 197 ± 2 kJ/mol, ΔE = -148 ± 1 kJ/mol
→ C=S.[BH3-][OH+]C: barrier 350 ± 2 kJ/mol, ΔE = 118 ± 1 kJ/mol

* * *

# BCC(C)(O)OCO
→ B/C=C(\C)O.OCO: barrier 192 ± 2 kJ/mol, ΔE = 38 ± 2 kJ/mol
→ BCC(C)=O.OCO: barrier 194 ± 2 kJ/mol, ΔE = 34 ± 2 kJ/mol
→ BCC(C)(O)O.C=O: barrier 206 ± 2 kJ/mol, ΔE = 59 ± 2 kJ/mol  (loss of formaldehyde)